Computed activation energies (gas phase, electronic energies; relative to separate molecules; closed-shell steps only; machine-learned potential)

CC1(C)C(=O)[C@@]2(N)C[C@@]12C
1. CC1CC(=N)C(=O)C1(C)C; barrier 69.4 ± 2.1 kcal/mol
2. CC1(C)C(=N)C(=O)C1(C)C; barrier 89.7 ± 0.7 kcal/mol
CCC(N)C(=O)NCc1ccc(Cl)cc1
1. CCC=N.O=CNCc1ccc(Cl)cc1; barrier 92.9 ± 2.3 kcal/mol
NCC(=O)NCB(O)O
1. NCB(O)OC(=O)CN; barrier 45.1 ± 0.6 kcal/mol
2. OB(O)CNC1(O)CN1; barrier 67.9 ± 0.6 kcal/mol
3. N/C=C(/O)NCB(O)O; barrier 70.8 ± 0.6 kcal/mol  ([1,3] hydrogen shift)
4. [O-]C1([NH2+]CB(O)O)CN1; barrier 73.9 ± 0.6 kcal/mol
5. N/C=C(\[O-])[NH2+]CB(O)O; barrier 80.4 ± 0.6 kcal/mol  ([1,3] hydrogen shift)
6. CN.O=C=NCB(O)O; barrier 95.7 ± 0.6 kcal/mol  (loss of methylamine)
CC#C[C@@]1(N)OCC[C@H]1[SiH3]
1. CC#CC(=N)C([SiH3])CCO; barrier 49.7 ± 0.7 kcal/mol
2. CC=C=C(N)C([SiH3])CC=O; barrier 50.9 ± 0.7 kcal/mol
3. CC=C=C(N)OCCC=[SiH2]; barrier 57.8 ± 0.8 kcal/mol
CC#CC(C)N=[N+]=[N-]
1. CC=C=C(C)N=[N+]=[N-]; barrier 25.1 ± 0.6 kcal/mol  ([3,3] sigmatropic shift)
2. CC#CC(C)=N.N#N; barrier 41.1 ± 2.1 kcal/mol  (loss of nitrogen)
3. CC#C/C=N/C.N#N; barrier 42.4 ± 2.1 kcal/mol  (loss of nitrogen)
4. C=CC#CC.[N-]=[N+]=N; barrier 43.0 ± 0.6 kcal/mol
CC[C@@H](C)[C@@H]1C[C@@H]1N
1. C=C(CN)C(C)CC; barrier 71.0 ± 0.6 kcal/mol
2. CCC(C)/C(C)=C\N; barrier 71.2 ± 0.6 kcal/mol
3. CC[C@@H](C)[C@H](C)C=N; barrier 79.5 ± 0.6 kcal/mol
4. CC/C(C)=C\C(C)N; barrier 79.6 ± 0.6 kcal/mol
O=C(F)CBr.[CH2-][S+](C)C
1. [CH2-][S+](C)COC(F)CBr; barrier 65.5 ± 0.6 kcal/mol  (addition)
CC1CCC(F)=NC1
1. C=CC.C=NC(=C)F; barrier 71.9 ± 0.6 kcal/mol  (retro-[4+2] cycloaddition)
2. C=CCCC(F)N=C; barrier 84.4 ± 0.6 kcal/mol
3. CC1CC=C=NC1.F; barrier 86.7 ± 0.6 kcal/mol  (loss of hydrogen fluoride)
4. C=N/C(F)=C\CCC; barrier 113.0 ± 0.6 kcal/mol
CO[C@@]1(N=S)CP[C@@H]1C
1. C=CPC/C(=N\S)OC; barrier 16.6 ± 2.1 kcal/mol
2. C/C=P/C/C(=N\S)OC; barrier 17.2 ± 2.1 kcal/mol
3. C=O.CC1PC/C1=N\S; barrier 27.9 ± 2.1 kcal/mol  (loss of formaldehyde)
CCNC(C)(C)CN
1. C=C.CC(C)(N)CN; barrier 68.5 ± 0.6 kcal/mol  (loss of ethylene)
2. C=N.CCNC(C)C; barrier 105.2 ± 0.6 kcal/mol
3. CCNC(C)(N)CC; barrier 107.4 ± 0.6 kcal/mol
CNC(=O)C(N)S(C)=O
1. CNC(=O)C=N.CSO; barrier 26.2 ± 0.6 kcal/mol
2. CN/C([O-])=C(\N)[S+](C)O; barrier 49.4 ± 0.6 kcal/mol  ([1,3] hydrogen shift)
3. [CH2-][S+](O)C(N)C(=O)NC; barrier 52.4 ± 0.6 kcal/mol  ([1,3] hydrogen shift)
4. CN=C=O.C[S+](O)[CH-]N; barrier 62.5 ± 0.6 kcal/mol
CO[C@@H](C)[C@H](C)/C(Cl)=C(\N)O
1. CO[C@@H](C)[C@H](C)/C(Cl)=C(\[NH3+])[O-]; barrier 40.7 ± 0.8 kcal/mol  ([1,3] hydrogen shift)
2. CO[C@@H](C)[C@H](C)[C@@H](Cl)C(N)=O; barrier 46.8 ± 0.8 kcal/mol  ([1,3] hydrogen shift)
3. CO[C@@H](C)[C@H](C)[C@H](Cl)C(=N)O; barrier 59.6 ± 0.8 kcal/mol  ([1,3] hydrogen shift)
4. CO[C@@H](C)[C@H](C)C(Cl)=C=N.O; barrier 68.3 ± 0.8 kcal/mol  (loss of water)
5. C=CC(C)/C(Cl)=C(\N)O.CO; barrier 71.9 ± 0.8 kcal/mol  (loss of methanol)
6. C/C=C(/Cl)C(N)O.C=COC; barrier 72.8 ± 0.8 kcal/mol
7. C.COC(C)/C=C(/Cl)C(=N)O; barrier 77.4 ± 0.8 kcal/mol  (loss of methane)